Loss of water: 22 computed examples (electronic energies, gas phase; products apart; closed-shell steps only)

(barrier, reaction energy; kJ/mol)
CN(N)C(N)(O)CC(C)(F)F → CN([NH-])C(=[NH2+])CC(C)(F)F.O: 143 ± 3, 100 ± 3
C[C@@H]1CP(O)C[C@@]1(O)S → CC1CP(O)CC1=S.O: 174 ± 3, 45 ± 3
CC(Cl)N(N)O → C/C(Cl)=N/N.O: 188 ± 2, -111 ± 2
CC(Cl)N(N)O → C/C(Cl)=N\N.O: 216 ± 2, -85 ± 2
O[C@H]1C=C[C@H]([C@@H]2CO2)C=C1 → O.c1ccc(C2CO2)cc1: 224 ± 2, -100 ± 2
C=C(OCC)C(O)NC → C=C(/C=N\C)OCC.O: 225 ± 3, 44 ± 3
C[C@@]1(P)CC[C@@]1(N)O → CC1(P)CCC1=N.O: 240 ± 2, 51 ± 2
C=C(C)[C@@](C)(N=N)[C@](C)(N)O → C=C(C)C(C)(N=N)C(C)=N.O: 243 ± 3, 48 ± 3
C=C1CC[C@@H](C)[C@]12CN[C@@H]2O → C=C1CC[C@@H](C)[C@@]12C=NC2.O: 251 ± 3, 74 ± 3
N[C@@H](O)[C@H](CO)CCl → N=CC(CO)CCl.O: 255 ± 2, 63 ± 2
CC1=CNSC1(O)F → Cc1cnsc1F.O: 255 ± 3, -19 ± 2
C[C@@]1(O)OC[C@@H](Br)[SiH2]1 → CC1=[SiH]C(Br)CO1.O: 256 ± 2, 156 ± 2
CCC(C)/C(F)=C(/C)C(=O)O → CC/C(C)=C(/F)C(C)=C=O.O: 264 ± 3, 155 ± 3
CCO/C=N/O → CCOC#N.O: 272 ± 2, -82 ± 2
O[C@@H]1C[C@@H](Cl)CO1 → ClC1C=COC1.O: 272 ± 2, 72 ± 2
OCC1C=CCC=C1 → C=C1C=CCC=C1.O: 277 ± 1, 10 ± 1
C[C@]1(F)CC=CC[C@@]1(C)O → C=C1CC=CCC1(C)F.O: 297 ± 3, 73 ± 3
CCB(OCS)SC(C)O → C=CSB(CC)OCS.O: 299 ± 3, 67 ± 3
CCC(C)(O)P(C)CO → C=C(CC)P(C)CO.O: 302 ± 3, 66 ± 3
COCC(C)/C=C/O → C#CC(C)COC.O: 341 ± 1, 106 ± 1
C=C/C(C)=C/C(O)Cl → C=CC(C)=C=CCl.O: 347 ± 2, 118 ± 2
C=NO[C@@H](NC)[C@](C)(O)ON → C=NOC(NC)C(=C)ON.O: 347 ± 3, 100 ± 3